Calculated reactions, lowest barriers found (gas phase, electronic energies; products apart, ions in contact; closed-shell steps only; from a machine-learned potential)

reaction, barrier, reaction energy (kJ/mol)
O=C1O[SiH2]CC1Cl>>C=CC(=O)O[SiH2]Cl  215 ± 2  -86 ± 2
O=C1O[SiH2]CC1Cl>>Cl.O=C1C=C[SiH2]O1  246 ± 2  51 ± 2
O=C1O[SiH2]CC1Cl>>O=CC(Cl)C[SiH]=O  271 ± 2  145 ± 2
O=C1O[SiH2]CC1Cl>>Cl[C@]12O[SiH2]C[C@H]1O2  304 ± 2  138 ± 2
O=C1O[SiH2]CC1Cl>>O=C1CC(Cl)[SiH2]O1  310 ± 2  0 ± 2
O=C1O[SiH2]CC1Cl>>OC1=C(Cl)C[SiH2]O1  321 ± 2  74 ± 2
O=C1O[SiH2]CC1Cl>>O=C=C(Cl)C[SiH2]O  321 ± 2  124 ± 2
CC#C/N=C(\C)CC>>C=C(CC)N=C=CC  211 ± 2  -10 ± 2
CC#C/N=C(\C)CC>>CC#CN/C(C)=C/C  284 ± 2  31 ± 2
CCC#CC1(S)C=NCC1>>CC/C=C1/[C@H]2N=CC[C@@]12S  235 ± 3  18 ± 3
CCC#CC1(S)C=NCC1>>CCC#C[C@]12CCN[C@H]1S2  235 ± 3  -3 ± 3
CCC#CC1(S)C=NCC1>>CC=C=C1[C@H]2NCC[C@@]12S  237 ± 3  94 ± 3
CCC#CC1(S)C=NCC1>>CCC#CC(=S)/C=N\CC  327 ± 3  68 ± 3
CC/C=N/C(C)C(C)=O>>C/C=C(/C)O.CCC#N  218 ± 3  40 ± 3
CC/C=N/C(C)C(C)=O>>CC[C@H]1N=C(C)[C@@H](C)O1  230 ± 3  -30 ± 3
CC/C=N/C(C)C(C)=O>>C/C=C/NC(C)C(C)=O  293 ± 3  11 ± 3
CC/C=N/C(C)C(C)=O>>CC/C=N/C(C)=C(\C)O  293 ± 3  28 ± 3
CC/C=N/C(C)C(C)=O>>C=C(O)C(C)/N=C/CC  297 ± 3  40 ± 3
CC/C=N/C(C)C(C)=O>>C/C=N/CCC.C=C=O  300 ± 3  119 ± 3
CCON=C=CCP>>CC=O.N#CCCP  83 ± 3  -225 ± 2
CCON=C=CCP>>C=C.O=N/C=C/CP  249 ± 2  65 ± 2
[O-]CC(Br)c1ccc(C(F)(F)F)cc1>>FC(F)(F)c1ccc(C2CO2)cc1.[Br-]  4 ± 4  -95 ± 4
[O-]CC(Br)c1ccc(C(F)(F)F)cc1>>OCC(Br)c1[c-]cc(C(F)(F)F)cc1  53 ± 4  49 ± 4
[O-]CC(Br)c1ccc(C(F)(F)F)cc1>>O=CCc1ccc(C(F)(F)F)cc1.[Br-]  57 ± 4  -198 ± 4
[O-]CC(Br)c1ccc(C(F)(F)F)cc1>>FC(F)(F)C1=CC2OCC=C2C=C1.[Br-]  74 ± 4  -37 ± 4
[O-]CC(Br)c1ccc(C(F)(F)F)cc1>>OC[C-](Br)c1ccc(C(F)(F)F)cc1  120 ± 4  -5 ± 4